Calculated relative energies of isomers, kJ/mol (electronic energies, gas phase; best shapes found; ±3 kJ/mol)

C/[S+]=C(Cl)/N=C(/C)[BH2-]Br  0
CC1=[N+](C(C)(Cl)SBr)[BH2-]1  67
B/C(C)=N/C(Cl)(Br)SC  110